Calculated relative energies of isomers, kJ/mol (gas phase, no zero-point energy; best shapes found; from a machine-learned potential, ±3 kJ/mol)

| isomer | energy |
|---|---|
| O=C1CC2=C1SCCN2CCl | 0 |
| O=CC1=C2CC(Cl)N2CCS1 | 6 |
| O=C/C1=C(\Cl)CC/N=C\CS1 | 47 |
| O=C=C1SCCN2CCC12Cl | 61 |
| C=NCCSC(=C=O)C(=C)Cl | 100 |
| C=CN1CCC1(Cl)C(=S)C=O | 121 |

| isomer | energy |
|---|---|
| C=C1[C@H](C)CS[C@H]1C | 0 |
| C=C[C@H]1CSC[C@H]1C | 12 |
| C=C[C@]1(C)SC[C@H]1C | 67 |
| C=CC(=C)C(C)CS | 74 |
| CC(CS)C1=CCC1 | 107 |